Calculated reactions, lowest barriers found (gas phase, electronic energies; reactants and products apart; closed-shell steps only; from a machine-learned potential)

COC(C)O/C=C\CO
1. C=COC.O=CCCO; reaction energy +9.2 ± 0.4 kcal/mol, Ea = 45.3 ± 0.4 kcal/mol
2. CO[C@@H](C)[C@H](C=O)CO; reaction energy -10.9 ± 0.4 kcal/mol, Ea = 60.2 ± 0.4 kcal/mol
3. C=COC.O/C=C\CO; reaction energy +16.6 ± 0.4 kcal/mol, Ea = 61.3 ± 0.4 kcal/mol
4. CCOC.O=C/C=C\O; reaction energy +7.8 ± 0.4 kcal/mol, Ea = 63.6 ± 0.4 kcal/mol
5. CC(C=O)CO.CC=O; reaction energy -10.4 ± 0.4 kcal/mol, Ea = 75.6 ± 0.4 kcal/mol
6. C[C@@H]1OC[C@H](CCO)O1; reaction energy -20.4 ± 0.4 kcal/mol, Ea = 88.3 ± 0.4 kcal/mol

ClC1(Cl)CCO1
1. Cl.ClC1=CCO1; reaction energy +24.4 ± 0.4 kcal/mol, Ea = 43.0 ± 0.4 kcal/mol
2. C=C.O=C(Cl)Cl; reaction energy +1.4 ± 0.4 kcal/mol, Ea = 56.5 ± 0.4 kcal/mol
3. O=C(Cl)CCCl; reaction energy -29.2 ± 0.4 kcal/mol, Ea = 59.9 ± 0.4 kcal/mol
4. C=C(Cl)Cl.C=O; reaction energy +16.8 ± 0.4 kcal/mol, Ea = 65.0 ± 2.0 kcal/mol
5. OCC=C(Cl)Cl; reaction energy -2.5 ± 0.4 kcal/mol, Ea = 93.3 ± 0.4 kcal/mol

CC/N=C/Cl.CNC(=O)S
1. CCNC(Cl)OC(=S)NC; reaction energy -8.8 ± 0.7 kcal/mol, Ea = 8.0 ± 0.7 kcal/mol
2. C/C=N/[C@@H](Cl)[C@](O)(S)NC; reaction energy +2.6 ± 0.7 kcal/mol, Ea = 51.1 ± 0.7 kcal/mol

C=C[C@@]1(CC)C=CC[C@H]1O
1. C/C=C1\C=CCC1O.C=C; reaction energy +20.7 ± 0.4 kcal/mol, Ea = 57.2 ± 0.4 kcal/mol
2. CC[C@]12C=CC[C@H]1O[C@H]2C; reaction energy +0.7 ± 0.4 kcal/mol, Ea = 65.0 ± 0.4 kcal/mol
3. CC[C@]12C=CC[C@H]1OCC2; reaction energy -12.7 ± 0.4 kcal/mol, Ea = 71.5 ± 0.4 kcal/mol
4. C=CC(/C=C\CC=O)CC; reaction energy +8.8 ± 0.4 kcal/mol, Ea = 84.3 ± 0.4 kcal/mol
5. C=CC(C=O)(/C=C\C)CC; reaction energy +9.1 ± 0.4 kcal/mol, Ea = 85.6 ± 0.4 kcal/mol

CCOC(=S)S.O=C(S)C(=O)Cl
1. CCOC(=S)SC(O)(Cl)C(=O)S; reaction energy -8.2 ± 0.8 kcal/mol, Ea = 42.0 ± 0.8 kcal/mol
2. CCOC(=S)SOC(S)C(=O)Cl; reaction energy +6.9 ± 0.8 kcal/mol, Ea = 48.9 ± 0.8 kcal/mol

CC(S)=C1CSC1
1. C=C1CSC1(C)S; reaction energy +0.5 ± 0.5 kcal/mol, Ea = 40.8 ± 2.1 kcal/mol
2. C=C(C[S-])C(C)=[SH+]; reaction energy +41.2 ± 2.1 kcal/mol, Ea = 41.6 ± 2.1 kcal/mol
3. C=C(CS)C(C)=S; reaction energy -3.2 ± 0.5 kcal/mol, Ea = 45.8 ± 2.1 kcal/mol
4. CC(=S)C1CSC1; reaction energy -1.8 ± 0.5 kcal/mol, Ea = 51.3 ± 0.5 kcal/mol
5. C=C=C(C)S.C=S; reaction energy +42.9 ± 0.5 kcal/mol, Ea = 53.7 ± 0.5 kcal/mol